Calculated reactions, lowest barriers found (gas phase, no zero-point energy; products apart; closed-shell steps only)

Reactant: N=C1NN1C1(Br)CO1
Product: Br.N=C=N/N=C1\CO1
Barrier: 33.8 ± 0.6 kcal/mol
Reaction energy: +0.2 ± 0.6 kcal/mol

Reactant: N=C1NN1C1(Br)CO1
Product: N=C1NN1C(=O)CBr
Barrier: 40.3 ± 0.6 kcal/mol
Reaction energy: -31.5 ± 0.6 kcal/mol

Reactant: N=C1NN1C1(Br)CO1
Product: N=C=NNC1(Br)CO1
Barrier: 41.6 ± 0.6 kcal/mol
Reaction energy: -15.8 ± 0.6 kcal/mol

Reactant: N=C1NN1C1(Br)CO1
Product: N#CNNC1(Br)CO1
Barrier: 62.5 ± 0.6 kcal/mol
Reaction energy: -21.7 ± 0.6 kcal/mol

Reactant: N=C1NN1C1(Br)CO1
Product: N#CN(N)C1(Br)CO1
Barrier: 72.3 ± 0.6 kcal/mol
Reaction energy: -20.9 ± 0.6 kcal/mol

Reactant: CN[C@]1(N=O)NC[C@H]1F
Product: CNC1=NCC1F.N=O
Barrier: 39.0 ± 2.1 kcal/mol
Reaction energy: +16.5 ± 2.1 kcal/mol

Reactant: CN[C@]1(N=O)NC[C@H]1F
Product: C/N=C1/NCC1F.N=O
Barrier: 42.2 ± 0.7 kcal/mol
Reaction energy: +17.8 ± 2.1 kcal/mol

Reactant: CN[C@]1(N=O)NC[C@H]1F
Product: CN.O=NC1=NCC1F
Barrier: 61.3 ± 2.1 kcal/mol
Reaction energy: +26.2 ± 2.1 kcal/mol

Reactant: CN[C@]1(N=O)NC[C@H]1F
Product: CNC1(N=O)C=CN1.F
Barrier: 80.9 ± 0.6 kcal/mol
Reaction energy: +17.5 ± 0.6 kcal/mol

Reactant: C#CC/C=C\Br
Product: C=C=C/C=C/Br
Barrier: 67.2 ± 2.0 kcal/mol
Reaction energy: -4.7 ± 0.4 kcal/mol

Reactant: C#CC/C=C\Br
Product: Br/C=C\C1C=C1
Barrier: 70.9 ± 0.5 kcal/mol
Reaction energy: +17.7 ± 0.4 kcal/mol

Reactant: C#CC/C=C\Br
Product: C#CCC(=C)Br
Barrier: 89.6 ± 0.4 kcal/mol
Reaction energy: -1.7 ± 0.4 kcal/mol